Calculated reactions, lowest barriers found (electronic energies, gas phase; relative to separate molecules; products apart, ions in contact; closed-shell steps only)

{"reactant": "C/N=C(\\C=O)C(=S)C(=O)C=O", "reactions_kcal_mol": [{"product": "C=N/C(=C\\O)C(=S)C(=O)C=O", "barrier": 31.9, "reaction_energy": -5.2, "error": 0.8, "type": "[1,5] hydrogen shift"}, {"product": "CN1C2O[S+]3C(=C2[O-])C13C=O", "barrier": 33.1, "reaction_energy": 32.3, "error": 0.9}, {"product": "CN1C(=C=O)C(=S)C(=O)C1O", "barrier": 46.8, "reaction_energy": -9.5, "error": 0.8}, {"product": "C/N=C1/[C-]2[S+]3OC1OC23C=O", "barrier": 52.4, "reaction_energy": 50.9, "error": 0.9}, {"product": "C/N=C1/C(=S)C(=C=O)OC1O", "barrier": 54.7, "reaction_energy": 1.4, "error": 0.9}]}

{"reactant": "C[S+]1[BH-]2CC21.FOCOOCl", "reactions_kcal_mol": [{"product": "C/[S+]=C\\CBF.[O-]COOCl", "barrier": 5.2, "reaction_energy": -69.1, "error": 2.2}, {"product": "C[S+]1BCC1F.[O-]COOCl", "barrier": 7.5, "reaction_energy": -17.2, "error": 2.1}]}

{"reactant": "C=N[C@H]1C=C(C)[C@H]1C", "reactions_kcal_mol": [{"product": "C=C/C(C)=C\\C=N\\C", "barrier": 47.2, "reaction_energy": -11.7, "error": 0.6}, {"product": "C#N.C[C@H]1C=C[C@@H]1C", "barrier": 52.6, "reaction_energy": 5.7, "error": 0.6, "type": "loss of hydrogen cyanide"}]}

{"reactant": "C[C@H](O)[C@]1(S)CNSC1", "reactions_kcal_mol": [{"product": "CNSCC(=S)C(C)O", "barrier": 71.5, "reaction_energy": 12.4, "error": 0.7}, {"product": "CC(O)C1=CNSC1.S", "barrier": 73.4, "reaction_energy": 21.0, "error": 2.1, "type": "loss of hydrogen sulfide"}, {"product": "CSNCC(=S)C(C)O", "barrier": 73.6, "reaction_energy": 13.5, "error": 0.7}, {"product": "C=CC1(S)CNSC1.O", "barrier": 76.3, "reaction_energy": 16.1, "error": 0.6, "type": "loss of water"}, {"product": "CC=O.SC1CNSC1", "barrier": 84.6, "reaction_energy": 16.3, "error": 0.6, "type": "loss of acetaldehyde"}, {"product": "C=NSC[C-]([SH2+])C(C)O", "barrier": 89.6, "reaction_energy": 72.4, "error": 0.6}]}

{"reactant": "C/C=C(\\NC)OCNC", "reactions_kcal_mol": [{"product": "C=NC.CCC(=O)NC", "barrier": 30.5, "reaction_energy": -12.8, "error": 0.6}, {"product": "CNCC(C)C(=O)NC", "barrier": 47.0, "reaction_energy": -33.4, "error": 0.6, "type": "[1,3] shift of a group"}, {"product": "C/C=C(/[O-])[NH+](C)CNC", "barrier": 47.5, "reaction_energy": 14.2, "error": 0.7, "type": "[1,3] shift of a group"}, {"product": "CC/C(=N/C)OCNC", "barrier": 65.2, "reaction_energy": -5.3, "error": 0.6, "type": "[1,3] hydrogen shift"}]}

{"reactant": "FN1C2N=P21F", "reactions_kcal_mol": [{"product": "F/N=C/N=P/F", "barrier": 5.9, "reaction_energy": -5.7, "error": 0.4}, {"product": "FP(F)N1C=N1", "barrier": 36.8, "reaction_energy": -22.6, "error": 0.4}, {"product": "FC1N2N1P2F", "barrier": 41.7, "reaction_energy": -12.2, "error": 0.4}, {"product": "C#N.F/N=P\\F", "barrier": 43.9, "reaction_energy": 16.0, "error": 0.4, "type": "loss of hydrogen cyanide"}]}

{"reactant": "C[C@H]1CN(C)[C@]1(F)O[SiH3]", "reactions_kcal_mol": [{"product": "C/N=C(\\F)O[SiH3].C=CC", "barrier": 67.5, "reaction_energy": 14.3, "error": 2.1, "type": "retro-[2+2] cycloaddition"}]}

{"reactant": "CNCN1CO1.N=N/C(Cl)=C/N", "reactions_kcal_mol": [{"product": "CNCN1O[C@H]1[C@H](N)/C(Cl)=N\\N", "barrier": 37.7, "reaction_energy": -22.7, "error": 0.8, "type": "addition"}, {"product": "CNCN1OC1N/N=C(/Cl)CN", "barrier": 57.4, "reaction_energy": -21.8, "error": 0.8, "type": "addition"}]}